Isomers, calculated energies in eV (gas phase, electronic energies; best shapes found; from a machine-learned potential, ±0.02 eV)

| isomer | energy |
|---|---|
| COC(=N)CCN | 0.00 |
| COCC(=N)CN | 0.61 |
| COC/C(N)=C\N | 0.76 |
| CO/C=C(/N)CN | 0.79 |
| NCC1(N)COC1 | 0.88 |
| COCC1(N)CN1 | 1.23 |

| isomer | energy |
|---|---|
| C=CC1=NCSC1C#N | 0.00 |
| C=C[C@]1(N=C)S[C@@H]1C#N | 0.95 |
| C=C/C(=N/C)C(=S)C#N | 1.09 |
| C=NC1=CCN=C=CS1 | 2.08 |

| isomer | energy |
|---|---|
| C=C(/C=C1/OC1C)OC | 0.00 |
| C=C(C#CC(C)O)OC | 0.03 |
| COC(C)=C=C1OC1C | 0.67 |

| isomer | energy |
|---|---|
| CS(=O)(=O)C(=N)CS | 0.00 |
| CS(=O)(=O)C1(N)CS1 | 0.03 |
| C=S(=O)(O)C(=N)CS | 1.90 |
| CS(=O)(O)=C1CSN1 | 2.98 |